[R]C=C=C with cyanide (addition): computed barriers for 8 substituents R (gas phase, electronic energies; relative to the pair in contact; lowest routes found; from a machine-learned potential, ±0.6 kcal/mol)

R = difluoromethyl: C=C=CC(F)F.[C-]#N → C=[C-]C(C#N)C(F)F

barrier, kcal/mol
C=C=COC(C)=O.[C-]#N → C=[C-]C(C#N)OC(C)=O: 16.5
C#CC=C=C.[C-]#N → C#CC(C#N)[C-]=C: 21.8
C=C=CC(N)=O.[C-]#N → C=[C-]C(C#N)C(N)=O: 27.6
C=C=CC(F)(F)F.[C-]#N → C=[C-]C(C#N)C(F)(F)F: 17.8
C=C=CC#N.[C-]#N → C=[C-]C(C#N)C#N: 19.0
C=C=COC(F)(F)F.[C-]#N → C=[C-]C(C#N)OC(F)(F)F: 15.7
C=C=CC(F)F.[C-]#N → C=[C-]C(C#N)C(F)F: 19.2
C=C=CCC#N.[C-]#N → C=[C-]C(C#N)CC#N: 19.1